Easiest reactions found, calculated (electronic energies, gas phase; products apart; machine-learned potential, ±3 kJ/mol)

product, barrier, reaction energy (kJ/mol)

Start: C=C([SiH3])C(=C)C(C)(C)O
C=C1[SiH2]OC(C)(C)C1=C.[H][H]	174	-39  (loss of hydrogen)
C=C=C(C)[SiH3].CC(C)=O	238	83  (loss of acetone)
C=CC(=C)C(C)(C)O[SiH3]	252	-84
C=C(C)O.C=C=C(C)[SiH3]	298	129
C=C(C)C(=C)C(=C)[SiH3].O	308	57  (loss of water)
C.C=C([SiH3])C(=C)C(C)=O	370	25  (loss of methane)
C=CC(=C)[SiH3].CC(C)=O	383	42  (loss of acetone)
C=C1[C@@H]([SiH3])CC[C@]1(C)O	412	-61

* * *

Start: CS[C@@H](O)[C@H](F)[C@H](C)S
CS.C[C@H](S)[C@@H](F)C=O	210	71  (loss of methanethiol)
CC=S.CSC(O)CF	372	103

* * *

Start: CC[C@@H](C)C(=O)[C@H](O)F
CC[C@@H](C)[C@@]1(O)O[C@@H]1F	186	82
CCC(C)C(=O)C=O.F	225	57  (loss of hydrogen fluoride)
C/C=C(\O)C(O)F.C=C	252	149  (loss of ethylene)
CCCC.O=CF.[C-]#[O+]	302	53
CC/C(C)=C(/O)C(O)F	319	42  ([1,3] hydrogen shift)
CCC(C)/C(O)=C(/O)F	330	73  ([1,3] hydrogen shift)
CCC(C)C=O.O=CF	390	51